Calculated reactions, lowest barriers found (electronic energies, gas phase; products apart; ±0.6 kcal/mol)

Reactant: BCON(C)[SiH](O)C=C
Product: BC=O.C=C[SiH](O)NC
Barrier: 37 kcal/mol
Reaction energy: -23 kcal/mol

Reactant: BCON(C)[SiH](O)C=C
Product: BCO.C=C[SiH](O)N=C
Barrier: 54 kcal/mol
Reaction energy: -16 kcal/mol